Computed reactions and their energies (electronic energies, gas phase; products apart; closed-shell steps only; ±0.03 eV)

From C#CC(N)=C=C=C=NC
  C#CC(=N)C=C=C=NC   reaction energy -0.45 eV  ([1,3] hydrogen shift)
From C=CC1=C(Cl)CCOC1
  ClC12CC=C1COCC2   reaction energy 0.55 eV  (ring closure (ring of 4))
  C=C/C(Cl)=C(/C=C)CO   reaction energy 0.56 eV
  C=CC(=C)C(Cl)CC=O   reaction energy 0.18 eV
  C=CC1=C=CCOC1.Cl   reaction energy 2.56 eV  (loss of hydrogen chloride)
  C/C=C1/CO[C@H]2C[C@@]12Cl   reaction energy 0.77 eV